Calculated relative energies of isomers, kcal/mol (electronic energies, gas phase; best shapes found; machine-learned potential, ±0.5 kcal/mol)

CN1SBC(C)(C)CS1 < C/N=S1\CC(C)(C)BS1 < C[N+]#S1=[B-](S)C(C)(C)C1 < BSN(C)SCC(=C)C
0.0, 12.4, 28.1, 30.1

N/C=N/N=C\CO < N/C=N/NCC=O < NC1N=NCCO1 < N=COCCN=N < N=C/N=N\CCO
0.0, 3.2, 8.8, 11.0, 23.8

C=C/C=C(\Cl)CBr < C=C(Cl)C(=C)CBr < ClCCC#CCBr < ClC(CBr)=C1CC1 < CC1=CC1(Cl)CBr
0.0, 1.5, 16.6, 19.6, 25.5

C=C1CC=NN1 < C1N=N[C@@H]2C[C@H]12 < C1=NN2CC2C1 < C=CCC=[N+]=[N-] < C=CCC1N=N1
0.0, 13.3, 17.1, 20.9, 27.8

C/C(=N/O)[C@H]1CN[C@@H](C)C1 < C[C@@]1(NO)C[C@H]2C[C@@H]1CN2 < C=N[C@@H]1CC[C@](C)(NO)C1 < C[C@@]1(NO)[CH-][C@H]2C[C@@H]1C[NH2+]2
0.0, 3.6, 12.4, 64.9

CSC(C)(N)C1=NCCC1 < CSC1(C(C)=N)CCCN1 < C=C(N)C1(SC)CCCN1 < C=C(N)/C(=N/CCC)SC
0.0, 2.3, 7.8, 15.2